Lowest calculated barriers found (electronic energies, gas phase; reactants and products apart; closed-shell steps only; from a machine-learned potential, ±0.02 eV)

**COC(=O)OCC1CO1.O**
→ COC(O)(O)OCC1CO1: ΔE = 0.20 eV   barrier 2.03 eV  (addition)
→ COC(=O)O.OCC1CO1: ΔE = 0.04 eV   barrier 2.20 eV

**CNC#CC#CF**
→ C[NH+]1[C-]=C1C#CF: ΔE = 2.02 eV   barrier 3.07 eV  (ring closure (ring of 3))
→ CN1C=C1C#CF: ΔE = 1.65 eV   barrier 3.11 eV
→ FC=C=C=C1CN1: ΔE = -0.05 eV   barrier 3.51 eV